Calculated reactions, lowest barriers found (gas phase, no zero-point energy; from a machine-learned potential, ±0.6 kcal/mol)

{"reactant": "C=C([SiH3])C(=C)C(C)=O", "reactions_kcal_mol": [{"product": "CC(=O)C1=C([SiH3])CC1", "barrier": 40.6, "reaction_energy": 6.6, "type": "ring closure (ring of 4)"}, {"product": "C=C1[SiH2]OC(C)C1=C", "barrier": 52.0, "reaction_energy": -28.0}]}